Calculated reactions (gas phase, no zero-point energy; relative to separate molecules; products apart, ions in contact; closed-shell steps only)

N[Si]1([C:1](N)([NH2:2])[F:3])CCC1>>N[Si]1([C:1](N)=[NH:2])CCC1.[FH:3]
broken C1-F3, N2-H4; formed F3-H4
reaction energy 26 ± 3 kJ/mol, Ea = 116 ± 3 kJ/mol

NC(N)(F)[Si:1]1(N)[CH2:2][CH2:3][CH2:4]1>>NC(N)(F)[Si:1](N)=[CH2:4].[CH2:2]=[CH2:3]
broken Si1-C2, C3-C4
reaction energy 223 ± 3 kJ/mol, Ea = 304 ± 3 kJ/mol

NC(N)(F)[Si:1]1([NH2:2])CC[CH2:3]1>>NC(N)(F)[Si:1](CC[CH3:3])=[NH:2]
broken Si1-C3, N2-H4; formed C3-H4
reaction energy 114 ± 3 kJ/mol, Ea = 308 ± 3 kJ/mol


C=C[SiH:3](C)S.ClC1(Cl)[NH:1][S:2]1>>C=C[Si:3](C)=[SH+].ClC(Cl)([NH2:1])[S-:2]
broken N1-S2, Si3-H4; formed N1-H4
reaction energy 96 ± 9 kJ/mol, Ea = 101 ± 3 kJ/mol

C[SiH](S)[CH:3]=[CH2:2].ClC1(Cl)S[NH:1]1>>C[Si@H](S)[C@@H:3]([N:1]1SC1(Cl)Cl)[CH3:2]
broken N1-H4; formed N1-C3, H4-C2
reaction energy -94 ± 3 kJ/mol, Ea = 176 ± 3 kJ/mol


C=C(S)[C:1](C)([NH2:2])[O:3]CO>>C=C(S)[C:1](C)=[NH:2].OC[OH:3]
broken C1-O3, N2-H4; formed O3-H4
reaction energy 37 ± 3 kJ/mol, Ea = 178 ± 3 kJ/mol

C=C(S)C(C)(N)[O:1][CH2:2][OH:3]>>C=C(S)C(C)(N)[OH:1].[CH2:2]=[O:3]
broken O1-C2, O3-H4; formed O1-H4
reaction energy 58 ± 3 kJ/mol, Ea = 211 ± 3 kJ/mol

CC(N)(OCO)C(=[CH2:1])[SH:2]>>CC(N)(OCO)C([CH3:1])=[S:2]
broken S2-H3; formed C1-H3
reaction energy -12 ± 3 kJ/mol, Ea = 237 ± 3 kJ/mol

CC(N)(OC[OH:3])[C:2](S)=[CH2:1]>>C[C@]1(N)OC[O:3][CH2:1][C@H:2]1S
broken O3-H4; formed C1-O3, C2-H4
reaction energy -54 ± 3 kJ/mol, Ea = 285 ± 3 kJ/mol


CCC([SiH3])CN(SC)[CH2:1][CH2:2][F:3]>>CCC([SiH3])CN(SC)[CH:1]=[CH2:2].[FH:3]
broken C1-H4, C2-F3; formed F3-H4
reaction energy 28 ± 3 kJ/mol, Ea = 264 ± 3 kJ/mol

CCC([SiH3])C[N:1]([CH2:2]CF)[S:3]C>>CCC([SiH3])C/[N:1]=[CH:2]/CF.C[SH:3]
broken N1-S3, C2-H4; formed S3-H4
reaction energy 35 ± 3 kJ/mol, Ea = 346 ± 3 kJ/mol


C/C=[C:1](\CC)[Si:2](C)(CC)[NH2:3]>>C/C=[CH:1]\CC.CC[Si:2](C)=[NH:3]
broken C1-Si2, N3-H4; formed C1-H4
reaction energy 216 ± 3 kJ/mol, Ea = 314 ± 3 kJ/mol

CC[Si](C)(/[C:2](CC)=[CH:1]/C)[NH2:3]>>CC[Si]1(C)[C:2](CC)([CH2:1]C)[NH:3]1
broken N3-H4; formed C1-H4, C2-N3
reaction energy 120 ± 3 kJ/mol, Ea = 332 ± 3 kJ/mol

CC[Si](C)(N)/C(=C/[CH3:1])[CH2:2][CH3:3]>>CC[Si](C)(N)C(C=[CH2:1])=[CH2:2].[CH4:3]
broken C1-H4, C2-C3; formed C3-H4
reaction energy 81 ± 3 kJ/mol, Ea = 344 ± 3 kJ/mol

C/C=C(\CC)[Si:1](C)([NH2:2])[CH2:3]C>>C/C=C(\CC)[Si:1](C)=[NH:2].C[CH3:3]
broken Si1-C3, N2-H4; formed C3-H4
reaction energy 197 ± 3 kJ/mol, Ea = 345 ± 3 kJ/mol

C/C=C(\CC)[Si:1](C)(N)[CH2:2][CH3:3]>>C/C=C(\CC)[SiH:1](C)N.[CH2:2]=[CH2:3]
broken Si1-C2, C3-H4; formed Si1-H4
reaction energy 141 ± 3 kJ/mol, Ea = 386 ± 3 kJ/mol

CC/C(=C\[CH3:1])[Si:2](N)(CC)[CH3:3]>>CC/C(C=[CH2:1])=[Si:2](\N)CC.[CH4:3]
broken C1-H4, Si2-C3; formed C3-H4
reaction energy 201 ± 3 kJ/mol, Ea = 419 ± 3 kJ/mol


CO/C(=[CH:1]/C)[NH:2][C:3](=S)N=[O:4]>>COC([CH:1](C)[O:4]N=[C:3]=S)=[NH:2]
broken N2-C3; formed C1-O4
reaction energy -63 ± 3 kJ/mol, Ea = 160 ± 9 kJ/mol

C/C=C(\[NH:1]C(=S)N=O)[O:2]C>>C/C=C(\[N:1]=C(/[S-])N=O)[OH+:2]C
broken N1-H3; formed O2-H3
reaction energy 202 ± 3 kJ/mol, Ea = 220 ± 3 kJ/mol